Calculated barriers (gas phase, no zero-point energy; from a machine-learned potential, ±0.6 kcal/mol)

C=CC(N)(Cl)N(C)N

| product | barrier (kcal/mol) |
|---|---|
| C=C/C(N)=[N+](\C)N.[Cl-] | 1.2 |
| C=CC(=N)[NH+](C)N.[Cl-] | 53.2 |
| C=C.CN(N)C(=N)Cl | 89.0 |